Isomers, calculated energies in kcal/mol (electronic energies, gas phase; best shapes found; machine-learned potential, ±0.5 kcal/mol)

isomer,energy
CC#CC/C=N/O,0
CC#C/C=C/NO,9
CC#CCCN=O,15
C/C=C1\CC1N=O,19
C=C=C1CC1NO,32